Isomers by computed energy, kJ/mol (electronic energies, gas phase; best shapes found)

C[C@H]1CC[C@@]([SiH3])([C@@H](C)Br)O1 < C[C@@H](Br)/C([SiH3])=C\C[C@H](C)O < C[C@H]1C[C@H]([C@H]([SiH3])[C@@H](C)Br)O1
0, 32 ± 3, 72 ± 3

C/C(S)=C1\OCN1N < C=[N+](N)/C([O-])=C(/C)S < CC(S)C1=[N+]([NH-])CO1
0, 15 ± 2, 94 ± 2

COCCC(=O)NC(=S)S < COCC/C(O)=N/C(=S)S < COCCC(=O)N=C(S)S
0, 43 ± 3, 62 ± 3

CC1=C(C)C(C)N=C1 < C=C[C@@]1(C)N=C[C@@H]1C < C=CN1CC(C)=C1C < CC1=CN2[C@H](C)[C@]12C
0, 139 ± 2, 162 ± 2, 226 ± 2

C[C@H]1NCCC[C@@]1(P)C(=O)O < C[C@H]1NCCC[C@]12PC2(O)O < C[C@H]1[NH2+]C[CH-]C[C@@]1(P)C(=O)O
0, 120 ± 3, 275 ± 3

[C-]#[N+]C12CCC(O)=C1C2 < C=C1CC(C(C)=O)=C=N1 < C=C1CC(C(=C)O)=C=N1
0, 10 ± 9, 48 ± 9